Calculated reaction energies (electronic energies, gas phase; reactants and products apart; closed-shell steps only; ±0.6 kcal/mol)

product, reaction energy (kcal/mol)

Reactions of O=S(=O)(Cl)CCCl
Cl.O=S(=O)=CCCl	36.3  (loss of hydrogen chloride)
O=S(O)(Cl)=CCCl	44.3  ([1,3] hydrogen shift)
C=CS(=O)(=O)Cl.Cl	20.3  (loss of hydrogen chloride)
O=[SH](=O)C(Cl)CCl	16.0

Reactions of CCOC(C)/C=C(\C)[SiH3]
C/C=C/C(C)[SiH3].CC=O	6.3  (loss of acetaldehyde)
C=C([SiH3])/C=C/C.CCO	14.2  (loss of ethanol)
C/C([SiH3])=C\C(C)O.C=C	18.8  (loss of ethylene)
C[C@H]1OCC[C@@H]1[C@H](C)[SiH3]	-13.9
C[C@H]1C[C@](C)([SiH3])[C@@H](C)O1	-18.4

Reactions of CC/C=C(\O)NCC
CC/C=C(\[O-])[NH2+]CC	18.3  ([1,3] hydrogen shift)
CCCC(=O)NCC	-25.6  ([1,3] hydrogen shift)
C=C.CCCC(=N)O	7.8  (loss of ethylene)
C.C=CC(=O)NCC	-4.6  (loss of methane)
CCC/C(O)=N/CC	-9.6  ([1,3] hydrogen shift)
CCC=C=NCC.O	21.6  (loss of water)
C.C=N/C(O)=C/CC	17.9  (loss of methane)

Reactions of CC#CC1(C(C)=S)CCO1
CC#CC1=C(C)SOCC1	-15.8  ([1,3] shift of a group)
CC#C[C@]12OCC[C@@]1(C)S2	-21.8
C=C=C1[C@](C)(S)[C@]12CCO2	22.0
CC(=S)C1=C=C(C)OCC1	-6.6  ([1,3] shift of a group)
C=C.CC#CC(=O)C(C)=S	5.7  (retro-[2+2] cycloaddition)

Reactions of C#CCCN(C=O)COC
COCN1CC=C=CC1O	36.0
C#CCCO/C=N/COC	19.3  ([1,3] shift of a group)
COCN1CC=C=COC1	33.8
C#CCCN(C)C=O.C=O	13.9  (loss of formaldehyde)
C#CC=C.COCNC=O	20.4
C#CCC/N=C\OC.C=O	36.6  (loss of formaldehyde)
C#CCCN=C=O.COC	15.8
C#CCC.COCN=C=O	11.5

Reactions of C=C(C)C(N)F.CC(Br)=C=O
C=C(Br)C(=O)C[C@H](C)[C@@H](N)F	-32.7  (addition)
C[C@]1([C@H](N)F)CO[C][C@]1(C)Br	9.7  ([3+2] cycloaddition)
C=C(Br)C(=O)C(C)(C)C(N)F	-29.4  (addition)
C[C@H](CCC(Br)=C=O)[C@H](N)F	-23.7  (addition)

Reactions of C#CCN(C=O)CN
C#CC/N=C/O.C=N	33.3
C=C=C.N/C=N\C=O	7.6
C=C=CO/C=N/CN	18.9  ([3,3] sigmatropic shift)
C=C=CO/C=N\CN	23.5  ([3,3] sigmatropic shift)
C#CCNC=O.C=N	21.4

Reactions of O=CN(CC1CO1)CC(F)(F)F
O=CN(/C=C/CO)CC(F)(F)F	-9.9
CC(=O)CN(C=O)CC(F)(F)F	-27.0
O=CN(/C=C\CO)CC(F)(F)F	-10.3
O=CCCN(C=O)CC(F)(F)F	-20.5
F.O=CN(C=C(F)F)CC1CO1	33.1  (loss of hydrogen fluoride)
CC1CO1.O=C=NCC(F)(F)F	10.4

Reactions of O=c1ccn(Cl)cc1
O=C1C=CN=CC1Cl	-9.9  ([1,3] shift of a group)
C#C.O=C=C/C=N/Cl	66.2  (retro-[4+2] cycloaddition)

Reactions of C=C1CC1(Br)C(=O)O
CC1=C(Br)C1.O=C=O	4.2  (loss of carbon dioxide)
C=CCC1(Br)OC1=O	9.3
C#CCC(Br)=C(O)O	17.1
C=C1COC(O)=C1Br	-7.8  ([3,3] sigmatropic shift)
C=C1CC1Br.O=C=O	-6.3  (loss of carbon dioxide)

Reactions of CN/C(=C\N)C1(O)CC1
CNC1=C(O)CCC1N	-24.6  ([1,3] shift of a group)
CNC1(CN)OC12CC2	18.0
CCC(=O)/C(=C/N)NC	-28.8
CNC([C]N)C1(O)CC1	33.8  ([1,2] hydrogen shift)
CNC(=C1CC1)C(N)O	6.5  ([1,3] shift of a group)

Reactions of CN(C=O)CCc1ccccc1
CN1CCC2=C[C@H]3C=C[C@@H]2O[C@H]31	73.7
C=Cc1ccccc1.CNC=O	19.8
CCc1ccccc1.CN=C=O	10.9